Easiest reactions found, calculated (gas phase, no zero-point energy; products apart; from a machine-learned potential)

Reactions of CC(=O)C(=O)C(=O)C(C)(C)C
  C=C1OC(O)(C(C)(C)C)C1=O   reaction energy 69 ± 2 kJ/mol, activation energy 229 ± 2 kJ/mol
  C=C=O.CC(C)(C)C(O)=C=O   reaction energy 199 ± 2 kJ/mol, activation energy 280 ± 2 kJ/mol  (loss of ketene)
  C=C(O)C(=O)C(=O)C(C)(C)C   reaction energy 13 ± 2 kJ/mol, activation energy 297 ± 2 kJ/mol  ([1,3] hydrogen shift)
  C=C(C)C.CC(=O)C(=O)C=O   reaction energy 131 ± 2 kJ/mol, activation energy 314 ± 2 kJ/mol
Reactions of N#Cc1ccc(C(=O)C(=O)C2CO2)cc1
  N#Cc1ccc(C(=O)C(=O)CC=O)cc1   reaction energy -100 ± 4 kJ/mol, activation energy 228 ± 9 kJ/mol